Computed reactant, transition state and product (electronic energies, gas phase; ±0.6 kcal/mol)

CO.[O-]C#CCF → CO/C([O-])=C/CF (addition)

Start (Å)
C 0.15 0.44 -1.10
C -0.70 1.33 -0.81
O -1.43 2.19 -0.37
C 0.43 -0.52 -2.15
F 1.33 -0.03 -3.16
H 0.87 0.07 0.68
H 0.93 -1.42 -1.78
H -0.45 -0.82 -2.72
C -0.24 -0.29 2.20
O 1.03 -0.23 1.61
H -0.87 -1.07 1.75
H -0.11 -0.53 3.26
H -0.78 0.65 2.12

Saddle point (Å), 21.7 kcal/mol above the start
C 0.36 -0.01 -0.92
C -0.46 1.02 -0.85
O -1.21 1.91 -0.84
C 0.39 -0.88 -2.11
F 1.47 -0.59 -2.98
H 0.90 -0.11 0.04
H 0.52 -1.92 -1.83
H -0.51 -0.77 -2.72
C -0.25 0.23 2.35
O 0.75 0.78 1.62
H -0.84 -0.56 1.79
H 0.07 -0.28 3.28
H -1.03 0.95 2.68

Product (Å), -23.4 kcal/mol from the start
C 0.87 -0.64 -0.62
C -0.16 0.04 0.02
O -1.23 0.47 -0.43
C 0.82 -0.88 -2.04
F 1.56 0.09 -2.86
H 1.74 -0.93 -0.04
H 1.27 -1.82 -2.36
H -0.20 -0.80 -2.41
C -0.95 0.88 2.08
O 0.09 0.21 1.40
H -1.88 0.31 2.05
H -0.62 0.98 3.11
H -1.15 1.86 1.65

Changing bonds at start, saddle and product (Å; atoms numbered as listed): H6-O10 0.99, 1.82, 2.47; C1-H6 1.96, 1.11, 1.08; C2-O10 3.36, 2.76, 1.41


C=CC(C)(C)ONC=O → C=CC(C)(C)O/N=C/O ([1,3] hydrogen shift)

Start (Å)
C 1.71 0.07 -1.67
C 1.21 -0.74 -0.74
C -0.16 -0.60 -0.12
C -1.18 -1.41 -0.90
C -0.14 -1.02 1.34
O -0.64 0.75 -0.26
N 0.10 1.65 0.51
C -0.62 2.40 1.40
O -0.21 3.42 1.89
H 2.69 -0.09 -2.09
H 1.13 0.92 -2.03
H 1.80 -1.59 -0.40
H -1.24 -1.03 -1.92
H -2.16 -1.33 -0.43
H -0.88 -2.46 -0.94
H 0.13 -2.07 1.42
H -1.13 -0.88 1.78
H 0.58 -0.44 1.91
H 0.84 2.10 0.00
H -1.59 1.94 1.63

Saddle point (Å), 45.0 kcal/mol above the start
C 1.72 0.16 -1.60
C 1.19 -0.74 -0.78
C -0.19 -0.66 -0.17
C -1.15 -1.55 -0.94
C -0.16 -1.03 1.30
O -0.77 0.66 -0.35
N -0.09 1.62 0.39
C -0.66 2.35 1.30
O 0.20 3.24 1.65
H 2.71 0.02 -2.01
H 1.18 1.06 -1.87
H 1.75 -1.63 -0.51
H -1.23 -1.21 -1.97
H -2.14 -1.53 -0.48
H -0.78 -2.58 -0.94
H 0.16 -2.07 1.41
H -1.16 -0.93 1.73
H 0.53 -0.40 1.85
H 0.82 2.52 0.68
H -1.66 2.25 1.70

Product (Å), 4.6 kcal/mol from the start
C 1.46 0.12 -1.70
C 1.04 -0.84 -0.88
C -0.19 -0.78 -0.02
C -1.28 -1.66 -0.63
C 0.12 -1.23 1.40
O -0.79 0.52 -0.03
N 0.02 1.44 0.67
C -0.50 2.60 0.61
O 0.09 3.65 1.22
H 2.34 -0.01 -2.31
H 0.92 1.06 -1.79
H 1.60 -1.77 -0.82
H -1.57 -1.26 -1.60
H -2.15 -1.68 0.03
H -0.91 -2.67 -0.76
H 0.46 -2.27 1.39
H -0.77 -1.16 2.01
H 0.90 -0.62 1.84
H 0.89 3.32 1.64
H -1.42 2.84 0.09

Changing bonds at start, saddle and product (Å; atoms numbered as listed): N7-H19 1.01, 1.31, 2.29; O9-H19 2.53, 1.36, 0.96


NC1SSCOC1=O → C=O.NC=S=S.[C-]#[O+]

Start (Å)
N 1.89 0.38 -0.33
C 0.97 -0.58 0.25
S 0.20 -1.61 -1.03
S -0.92 -0.13 -1.87
C -1.90 0.17 -0.40
O -1.17 0.67 0.72
C -0.03 0.11 1.19
O 0.27 0.29 2.33
H 1.39 1.03 -0.93
H 2.35 0.90 0.40
H 1.53 -1.27 0.87
H -2.39 -0.76 -0.12
H -2.64 0.93 -0.63

Saddle point (Å), 56.8 kcal/mol above the start
N 1.71 0.59 -0.35
C 1.36 -0.62 0.04
S 0.28 -1.62 -0.90
S -0.85 -0.27 -1.92
C -1.78 0.43 -0.30
O -0.90 1.01 0.48
C -0.06 -0.30 1.64
O -0.81 -0.73 2.40
H 1.00 1.11 -0.84
H 2.34 1.11 0.24
H 2.05 -1.18 0.65
H -2.25 -0.49 0.07
H -2.53 1.09 -0.76

Product (Å), 21.8 kcal/mol from the start
N 1.56 0.73 -0.84
C 1.40 -0.50 -0.38
S 0.31 -1.55 -1.07
S -0.60 -0.51 -2.50
C -1.87 0.73 0.17
O -0.97 1.06 0.90
C 0.17 -1.21 2.77
O -0.86 -1.33 3.22
H 0.93 1.01 -1.59
H 2.12 1.40 -0.34
H 1.97 -0.84 0.47
H -2.30 -0.28 0.20
H -2.32 1.43 -0.55

Changing bonds at start, saddle and product (Å; atoms numbered as listed): C2-C7 1.53, 2.16, 3.45; S4-C5 1.79, 1.99, 3.21; O6-C7 1.36, 1.94, 3.15